Lowest calculated barriers found (gas phase, electronic energies; products apart; ±0.6 kcal/mol)

Reactant: C=CN(C=C=CC)CC
Product: C#CC(C)C/C=N\CC
Reaction energy: 0 kcal/mol
Barrier: 49 kcal/mol

Reactant: C=CN(C=C=CC)CC
Product: C=C.CC=C=C/N=C\C
Reaction energy: 23 kcal/mol
Barrier: 64 kcal/mol

Reactant: C=C1C[Si@H]2C(=O)N[C@@]12Br
Product: C=C1C[Si@H]2N[C@@]12Br.[C-]#[O+]
Reaction energy: 18 kcal/mol
Barrier: 42 kcal/mol

Reactant: C=C1C[Si@H]2C(=O)N[C@@]12Br
Product: Br.C=C1C[SiH]2C(=O)N=C12
Reaction energy: 55 kcal/mol
Barrier: 55 kcal/mol

Reactant: C=C1C[Si@H]2C(=O)N[C@@]12Br
Product: C[C@@]12C[Si@H]3C(=O)N1[C@]32Br
Reaction energy: 20 kcal/mol
Barrier: 61 kcal/mol